Calculated barriers (gas phase, electronic energies; relative to separate molecules; machine-learned potential, ±0.9 kcal/mol)

**CC1NN=C1P.OC1CC1=C=S**
→ C[C@@H]1[NH+]=N[C@@]1(P)/C([S-])=C1\C[C@H]1O: activation energy 16 kcal/mol
→ C[C@@H]1NN[C@@]1(P)C(=S)C1=C[C@H]1O: activation energy 39 kcal/mol